Calculated start, saddle point and product (electronic energies, gas phase; from a machine-learned potential, ±0.6 kcal/mol)

CON/C(O)=C(\C)N → C=C(N)/C(O)=N/OC.[H][H] (loss of hydrogen)

Reactant (Å):
C 2.28 -0.73 0.07
O 2.26 0.69 0.08
N 0.99 1.20 0.51
C -0.05 0.85 -0.36
O -0.01 1.52 -1.56
C -1.07 0.01 -0.12
C -1.22 -0.85 1.08
N -2.08 -0.15 -1.09
H 3.25 -1.01 -0.33
H 2.17 -1.13 1.08
H 1.49 -1.13 -0.57
H 0.83 0.85 1.45
H 0.63 2.23 -1.45
H -2.13 -0.60 1.63
H -1.30 -1.90 0.78
H -0.38 -0.77 1.77
H -3.00 -0.23 -0.69
H -2.06 0.57 -1.80

Transition state (Å), 60.3 kcal/mol above it:
C 2.61 -0.61 -0.44
O 2.08 0.67 -0.09
N 0.85 0.49 0.63
C -0.17 0.73 -0.21
O 0.03 1.09 -1.50
C -1.44 0.34 0.21
C -1.49 -0.27 1.46
N -2.45 0.12 -0.76
H 3.54 -0.41 -0.97
H 2.81 -1.20 0.45
H 1.92 -1.15 -1.10
H 0.51 -0.81 1.14
H 0.98 1.25 -1.56
H -2.38 -0.85 1.70
H -0.31 -1.22 1.40
H -1.02 0.23 2.30
H -3.32 0.56 -0.52
H -2.16 0.44 -1.68

Product (Å), at 13.3 kcal/mol:
C 2.99 -0.34 -0.13
O 1.90 0.44 -0.60
N 0.74 0.03 0.08
C -0.27 0.61 -0.45
O -0.18 1.42 -1.53
C -1.63 0.43 0.09
C -1.82 0.09 1.37
N -2.64 0.59 -0.86
H 3.87 0.05 -0.63
H 3.09 -0.23 0.95
H 2.84 -1.39 -0.39
H 0.37 -2.46 1.20
H 0.75 1.42 -1.78
H -2.82 -0.07 1.76
H 0.33 -3.15 1.46
H -0.98 -0.05 2.02
H -3.54 0.77 -0.47
H -2.41 1.23 -1.60

Changing bonds at start, saddle and product (Å; atoms numbered as listed): N3–H12 1.01, 1.44, 2.76; C7–H15 1.09, 1.52, 3.89; H12–H15 3.54, 0.95, 0.74


C=[N+]([O-])[O-].N=Cc1ccc(C(F)(F)F)cc1 → [O-]N([O-])C/[NH+]=C/c1ccc(C(F)(F)F)cc1 (addition)

Reactant (Å):
C -1.55 -0.84 2.11
N -0.68 -1.46 2.80
C -1.39 -0.19 0.79
C -0.18 -0.22 0.09
C -0.07 0.42 -1.13
C -1.17 1.09 -1.67
C -1.07 1.79 -2.98
F -1.27 3.12 -2.86
F 0.11 1.63 -3.58
F -2.01 1.36 -3.85
C -2.38 1.12 -0.99
C -2.49 0.48 0.24
H -2.56 -0.77 2.52
H 0.25 -1.48 2.35
H 0.69 -0.73 0.49
H 0.88 0.40 -1.64
H -3.23 1.63 -1.42
H -3.43 0.50 0.78
C 4.26 -1.30 1.62
N 3.06 -1.25 1.07
O 2.06 -1.84 1.64
O 2.86 -0.62 -0.04
H 5.06 -0.80 1.11
H 4.35 -1.84 2.54

Transition state (Å), 24.2 kcal/mol above it:
C -0.24 -0.20 1.95
N 0.45 -1.20 2.51
C -0.47 0.01 0.55
C 0.19 -0.71 -0.48
C -0.15 -0.53 -1.80
C -1.14 0.37 -2.18
C -1.55 0.54 -3.59
F -1.75 1.83 -3.93
F -0.64 0.05 -4.46
F -2.71 -0.09 -3.89
C -1.79 1.11 -1.18
C -1.47 0.93 0.14
H -0.74 0.48 2.63
H 0.79 -1.82 1.78
H 1.02 -1.35 -0.23
H 0.39 -1.09 -2.57
H -2.55 1.83 -1.46
H -1.98 1.50 0.90
C 2.14 -0.64 3.10
N 2.55 0.09 2.02
O 3.23 -0.47 1.09
O 1.96 1.19 1.86
H 1.84 -0.05 3.94
H 2.69 -1.56 3.26

Product (Å), at 10.7 kcal/mol:
C -0.15 -0.02 1.89
N 0.84 -0.93 2.40
C -0.49 0.05 0.55
C 0.23 -0.62 -0.51
C -0.19 -0.54 -1.82
C -1.32 0.19 -2.20
C -1.80 0.21 -3.58
F -2.16 1.45 -4.01
F -0.90 -0.25 -4.47
F -2.93 -0.54 -3.80
C -2.04 0.86 -1.18
C -1.65 0.79 0.12
H -0.83 0.38 2.63
H 1.03 -1.71 1.79
H 1.14 -1.15 -0.28
H 0.39 -1.05 -2.58
H -2.92 1.43 -1.45
H -2.23 1.31 0.88
C 1.97 -0.39 2.99
N 2.98 0.33 2.03
O 3.15 -0.16 0.93
O 3.58 1.29 2.48
H 1.73 0.40 3.70
H 2.61 -1.15 3.45

Bond lengths, start to saddle to product (Å; atoms in order): N2–C19 5.08, 1.87, 1.39


C1=C2ONCC12 → C=N.O=C1C=C1 (retro-[4+2] cycloaddition)

Reactant (Å):
C -0.36 -0.79 1.51
C -0.16 -1.16 0.28
O 0.68 -1.35 -0.75
N 0.75 0.01 -1.38
C 0.18 0.95 -0.37
C -0.86 0.12 0.38
H -0.04 -0.83 2.54
H 0.04 -0.10 -2.11
H -0.22 1.80 -0.92
H 1.00 1.28 0.27
H -1.91 0.25 0.15

Transition state (Å), 6.8 kcal/mol above it:
C -0.30 -0.73 1.52
C -0.06 -1.21 0.29
O 0.57 -1.59 -0.72
N 0.83 0.18 -1.46
C 0.24 0.96 -0.42
C -0.80 0.09 0.41
H -0.32 -0.90 2.58
H 0.10 -0.02 -2.15
H -0.33 1.78 -0.85
H 1.02 1.34 0.24
H -1.85 0.27 0.19

Product (Å), at -46.8 kcal/mol:
C -0.73 -0.81 1.34
C -1.11 -0.90 -0.03
O -0.83 -0.99 -1.20
N 1.84 0.49 -0.42
C 1.35 1.42 -1.14
C -2.04 -0.82 1.04
H -0.01 -0.75 2.14
H 1.39 -0.39 -0.70
H 0.58 1.25 -1.89
H 1.70 2.44 -0.99
H -3.03 -0.76 1.46

Changing bonds at start, saddle and product (Å; atoms numbered as listed): O3–N4 1.51, 1.94, 3.15; C5–C6 1.53, 1.59, 4.61